Addition, calculated (gas phase, no zero-point energy; relative to separate molecules; closed-shell steps only; machine-learned potential)

(reaction energy, barrier; kJ/mol)
CCC#CC#N.NC1=CCC1O → CC/C=C(\C#N)OC1CC=C1N: -115 ± 4, 234 ± 4
O=C1C=C(C(=O)O)C(=O)N1.O=[N+]([O-])O → O=C(O)[C@@H]1C(=O)NC(=O)[C@H]1O[N+](=O)[O-]: -49 ± 4, 148 ± 4
C=P.N#CCN=C=N → CPN=C=NCC#N: -146 ± 2, 143 ± 2
N=C=NC[N+](=O)[O-].P → O=[N+]([O-])C/N=C/NP: -110 ± 2, 229 ± 2
C=CO.N=C=NCC(F)F → N=C(CC=O)NCC(F)F: -134 ± 3, 102 ± 3
N=C=NCC=O.c1ccncc1 → N#CN(CC=O)C1C=CN=CC1: 50 ± 4, 198 ± 4
C=CCCOC.COCC(O)F → COCCCCOC(F)COC: -61 ± 4, 250 ± 4
CS.O=C1C=C(CCl)C(=O)N1 → CSC1(O)C=C(CCl)C(=O)N1: -5 ± 3, 143 ± 3
C=CC(=C)OC.CN=C=N → C=CC(C)(OC)C(=N)N=C: -57 ± 3, 182 ± 3
C1=CCC=C1.CSCN=C=N → CSCNC(=N)C1C=CC=C1: -99 ± 3, 137 ± 3
C=CC=C.N=C=NCOc1ccccc1 → C=CCCN(C#N)COc1ccccc1: -79 ± 4, 151 ± 4
CS(=O)CN=C=N.O=CO → CS(=O)C/N=C(/N)OC=O: -72 ± 3, 49 ± 3
C[Si](C)(C)CN=C=N.c1c[nH]cn1 → C[Si](C)(C)CN(C#N)C1CNC=N1: -19 ± 4, 172 ± 4
Br.O=C1C=C(c2ccc(F)cc2)C(=O)N1 → O=C1CC(Br)(c2ccc(F)cc2)C(=O)N1: -55 ± 4, 130 ± 10
BO.N=C=NC[SiH3] → BOC(=N)NC[SiH3]: -77 ± 2, 147 ± 2